Calculated start, saddle point and product (gas phase, electronic energies; machine-learned potential, ±3 kJ/mol)

C[C@H]1OCCC[C@@H]1CP → C=CC(CP)CCCO

24
reactant, positions in Å
C 1.11 1.37 1.51
C 0.31 0.23 0.92
O -0.81 0.04 1.77
C -1.59 -1.08 1.39
C -2.17 -0.89 0.01
C -1.04 -0.66 -0.99
C -0.14 0.48 -0.52
C 1.04 0.70 -1.47
P 2.26 -0.71 -1.50
H 0.53 2.29 1.46
H 2.05 1.51 0.99
H 1.32 1.16 2.56
H 0.92 -0.69 0.95
H -0.97 -1.98 1.42
H -2.37 -1.18 2.15
H -2.76 -1.77 -0.27
H -2.84 -0.03 0.02
H -1.44 -0.43 -1.98
H -0.45 -1.57 -1.08
H -0.73 1.40 -0.50
H 1.55 1.64 -1.26
H 0.65 0.77 -2.49
H 3.12 -0.15 -2.48
H 3.08 -0.28 -0.43

24
transition state, 301 kJ/mol above the reactant
C 0.84 1.58 1.55
C 0.75 0.40 0.80
O -0.67 -0.23 1.91
C -1.86 -0.87 1.47
C -2.11 -0.61 -0.00
C -0.83 -0.75 -0.82
C 0.14 0.40 -0.58
C 1.27 0.47 -1.62
P 2.37 -1.04 -1.64
H -0.32 0.95 2.07
H 0.56 2.51 1.06
H 1.59 1.66 2.32
H 1.39 -0.45 1.03
H -1.74 -1.95 1.63
H -2.69 -0.53 2.08
H -2.87 -1.31 -0.36
H -2.51 0.40 -0.14
H -1.08 -0.76 -1.89
H -0.35 -1.71 -0.60
H -0.43 1.34 -0.67
H 1.86 1.37 -1.48
H 0.81 0.52 -2.61
H 3.22 -0.58 -2.68
H 3.27 -0.64 -0.63

24
product, 82 kJ/mol relative to the reactant
C 0.79 1.97 1.28
C 0.92 0.84 0.59
O -0.84 -1.07 2.30
C -2.00 -1.18 1.49
C -1.93 -0.32 0.24
C -0.71 -0.61 -0.64
C 0.27 0.56 -0.73
C 1.33 0.33 -1.82
P 2.39 -1.18 -1.57
H -0.63 -0.13 2.38
H 0.18 2.79 0.91
H 1.29 2.12 2.23
H 1.53 0.04 1.00
H -2.06 -2.24 1.22
H -2.89 -0.94 2.07
H -2.86 -0.48 -0.32
H -1.93 0.73 0.55
H -1.03 -0.86 -1.65
H -0.19 -1.49 -0.26
H -0.30 1.45 -1.02
H 1.95 1.22 -1.92
H 0.82 0.19 -2.78
H 3.22 -0.96 -2.69
H 3.32 -0.63 -0.66

Changing bonds at start, saddle and product (Å; atoms numbered as listed): C1–H10 1.09, 1.41, 2.76; C2–O3 1.42, 1.91, 3.11; O3–H10 2.64, 1.25, 0.96


O=C(O)Cc1cnco1 → C=C1CN=CO1.O=C=O (loss of carbon dioxide)

14
reactant, positions in Å
C -0.88 0.93 -1.00
C 0.08 0.11 -0.51
O 1.21 0.86 -0.31
C 0.85 2.10 -0.71
N -0.36 2.22 -1.13
C 0.13 -1.32 -0.12
C 0.03 -1.59 1.38
O 0.46 -2.58 1.89
O -0.62 -0.66 2.11
H -1.89 0.69 -1.28
H 1.60 2.87 -0.65
H 1.04 -1.80 -0.47
H -0.71 -1.84 -0.58
H -0.89 0.07 1.54

14
transition state, 180 kJ/mol above the reactant
C -0.88 0.84 -0.50
C 0.25 -0.04 -0.60
O 1.35 0.72 -0.62
C 0.88 2.04 -0.63
N -0.37 2.17 -0.59
C 0.28 -1.39 -0.21
C -0.21 -1.41 1.46
O 0.28 -2.36 2.01
O -1.00 -0.51 1.77
H -1.82 0.62 -1.00
H 1.65 2.79 -0.68
H 1.24 -1.87 -0.24
H -0.52 -1.98 -0.65
H -1.08 0.46 0.65

14
product, 5 kJ/mol relative to the reactant
C -1.16 0.70 -0.75
C 0.00 -0.26 -0.68
O 1.12 0.49 -0.33
C 0.66 1.78 -0.26
N -0.56 2.01 -0.48
C 0.09 -1.57 -0.87
C 0.61 -0.85 2.39
O 1.42 -1.67 2.35
O -0.21 -0.03 2.44
H -1.63 0.70 -1.73
H 1.41 2.52 -0.01
H 1.03 -2.09 -0.76
H -0.79 -2.13 -1.14
H -1.92 0.48 -0.01

Bond lengths, start to saddle to product (Å; atoms in order): C6–C7 1.53, 1.74, 3.37; O9–H14 0.96, 1.48, 3.03; C1–H14 2.68, 1.22, 1.09